Isomers, calculated energies in kJ/mol (electronic energies, gas phase; best shapes found; machine-learned potential, ±2 kJ/mol)

| isomer | energy |
|---|---|
| CC(CC=N)CCF | 0 |
| CC(/C=C/N)CCF | 3 |
| C[C@H]1C[C@H](N)[C@H]1CF | 32 |
| N[C@@H]1C[C@@H](CCF)C1 | 38 |

| isomer | energy |
|---|---|
| CC(C)[C@]1(N)S[C@H]1C | 0 |
| C=CC(N)(S)C(C)C | 42 |
| C=CC([NH3+])([S-])C(C)C | 126 |
| C=[C-]C([NH3+])(S)C(C)C | 322 |

| isomer | energy |
|---|---|
| NC(=S)C(=C=O)C(O)CO | 0 |
| N[C@]1(S)OC[C@@H](O)C1=C=O | 45 |
| N=C(S)C(=C=O)C(O)CO | 55 |
| NC(S)(C=C=O)OCC=O | 102 |
| NC(=S)OCC(O)C#CO | 149 |

| isomer | energy |
|---|---|
| CC(=O)Cc1ccc(C)cc1 | 0 |
| C=C(O)Cc1ccc(C)cc1 | 49 |
| CC(=O)/C=C1/C=CC(C)=CC1 | 106 |
| C=C1CC2(C=CC(C)=CC2)O1 | 214 |

| isomer | energy |
|---|---|
| CN1C(=O)CC1N | 0 |
| C/N=C(O)/C=C/N | 33 |
| C[NH+]1C([O-])=CC1N | 136 |
| CN1C(O)=CC1N | 139 |

| isomer | energy |
|---|---|
| CC1(O)COC1=N | 0 |
| C=C(O)CO[C]N | 99 |
| N=C1CC1(O)CO | 116 |
| N[C@]12C[C@@]1(O)CO2 | 125 |
| NC1=CC1(O)CO | 137 |